[1,2] shift of a group, calculated reaction energy and barrier (electronic energies, gas phase; closed-shell steps only; from a machine-learned potential)

(reaction energy, barrier; kJ/mol)
- Cc1ccc(C2=CC2[N+](=O)[O-])cc1 → Cc1ccc(C2=CC2ON=O)cc1: +16 ± 4, 194 ± 4
- CSC[N+](=O)[O-] → CSCON=O: +4 ± 2, 225 ± 2
- O=[N+]([O-])CSCc1ccccc1 → O=NOCSCc1ccccc1: +7 ± 4, 225 ± 4
- CCCSC[N+](=O)[O-] → CCCSCON=O: +6 ± 2, 227 ± 2
- CC(=O)CSC[N+](=O)[O-] → CC(=O)CSCON=O: +6 ± 3, 230 ± 3
- COC(=O)CSC[N+](=O)[O-] → COC(=O)CSCON=O: +4 ± 3, 233 ± 3
- COCSCF → [CH2-][S+](F)COC: +142 ± 2, 250 ± 2
- CS(=O)(=O)CSC[N+](=O)[O-] → CS(=O)(=O)CSCON=O: +19 ± 3, 260 ± 3
- C[C@@H]1C[C@](C)(SS)C1 → C[C-]1CC(C)C[S+]1S: +87 ± 2, 261 ± 2
- CSCSCS(C)(=O)=O → [CH2-][S+](C)SCS(C)(=O)=O: +153 ± 3, 262 ± 3
- CSCSC → [CH2-][S+](C)SC: +164 ± 2, 264 ± 8
- CC(=[OH+])OC(C)(C)C → CC(=[OH+])[O+](C)[C-](C)C: +466 ± 9, 533 ± 8